Calculated relative energies of isomers, kcal/mol (gas phase, no zero-point energy; best shapes found)

isomer,energy
C=C(C)C1CCC(=O)C1,0.0
C=C(C)C1C=C(O)CC1,11.2 ± 0.4
C=C(C)C1CC=C(O)C1,11.8 ± 0.4
C=C1CCC=C(C)CO1,20.9 ± 0.4
C=C(C)C(C=C=O)CC,22.1 ± 0.4
C=C(C)/C=C/CC(=C)O,23.1 ± 0.4
C=CC(CC=O)C(=C)C,24.4 ± 0.4

---

isomer,energy
Sc1nccc(-c2cccs2)n1,0.0
S=c1nccc(-c2cccs2)[nH]1,7.0 ± 0.8
Sc1nccc(C2=[SH]#CC=C2)n1,81.7 ± 0.8